Calculated reaction energies (gas phase, electronic energies; reactants and products apart; closed-shell steps only; ±3 kJ/mol)

product, reaction energy (kJ/mol)

Reactions of C[S+](O[N+](=O)[O-])C1=CCC1
C/[S+]=C1/CCC1O[N+](=O)[O-]	-73

---

Reactions of FC1=CCC1.c1c[nH]cn1
F[C@]12CC[C@H]1[C@H]1C=N[C@@H]2N1	-33
F[C@]12CC[C@H]1[C@@H]1N=C[C@H]2N1	-53
F[C@]1([C@@H]2CN=CN2)C=CC1	-23
FC1(C2C=NC=N2)CCC1	-60
F[C@H]1CC[C@@H]1[C@@H]1C=NC=N1	-59
F[C@H]1CC[C@@H]1[C@H]1C=NC=N1	-58

---

Reactions of COCc1ccccn1
CO/C=C1\C=CCC=N1	101
COCC1=NC=C=CC1	317

---

Reactions of C=CC1(CN=C)CCC1=O
C=NCC/C=C1/CCC1=O	-3
C=CC12CC=C1OCNC2	48
C=NC/C(=C/C)CC=C=O	9

---

Reactions of CC(=O)OC1=CCC1.CCO
CCOC(C)=O.OC1=CCC1	-24
CCOC(C)(O)OC1=CCC1	-8

---

Reactions of C1=CCC1.c1cc[nH]c1
C1=C[C@@H]2N[C@H]1[C@H]1CC[C@H]12	-49
C1=CC(C2CCC2)C=N1	-50
C1=CN[C@@H]([C@@H]2C=CC2)C1	-4
C1=C[C@H]([C@@H]2C=CNC2)C1	3
C1=CC(C2=CCC2)NC1	12
C1=C[C@H]([C@@H]2C=CC2)NC1	15

---

Reactions of BrC1=CCC1.C=[N+](C)[O-]
CN1C[C@H]2CC[C@@]2(Br)O1	-163
CN(CBr)OC1=CCC1	-84
CN(O)CC1CC=C1Br	-94
CN1CCCC(Br)=CO1	-163

---

Reactions of Nc1ncccc1CC(=O)O
N=c1[nH]cccc1CC(=O)O	65
O=C=O.[CH2-]c1cccnc1[NH3+]	248
C=C1C=CC=NC1N.O=C=O	145
Cc1cccnc1N.O=C=O	-17
N=C1N=CC=CC1CC(=O)O	132